Computed reactant, transition state and product (electronic energies, gas phase; machine-learned potential, ±4 kJ/mol)

FC(F)(F)c1ccc(/C=C\C[SiH3])cc1 → FC(F)(F)c1ccc([C@H]2C[C@@H]2[SiH3])cc1

25
reactant, positions in Å
C 0.079 0.043 -2.116
C -1.214 0.207 -2.424
C -2.344 0.443 -1.473
Si -3.186 -1.191 -1.072
C 0.659 0.141 -0.761
C 0.492 1.284 0.025
C 1.026 1.354 1.304
C 1.742 0.275 1.811
C 2.334 0.363 3.185
F 3.520 0.989 3.180
F 1.543 1.048 4.021
F 2.535 -0.843 3.725
C 1.941 -0.861 1.035
C 1.406 -0.920 -0.244
H 0.763 -0.224 -2.913
H -1.494 0.079 -3.464
H -3.082 1.117 -1.910
H -2.007 0.880 -0.536
H -3.612 -1.854 -2.320
H -4.370 -0.964 -0.218
H -2.230 -2.067 -0.369
H -0.052 2.127 -0.377
H 0.886 2.240 1.905
H 2.501 -1.695 1.432
H 1.552 -1.808 -0.845

25
transition state, 292 kJ/mol above the reactant
C -0.296 1.095 -1.819
C -1.525 0.622 -2.364
C -2.475 -0.471 -2.055
Si -2.858 -1.556 -0.609
C 0.427 0.700 -0.645
C 1.363 1.600 -0.095
C 2.071 1.290 1.050
C 1.871 0.061 1.678
C 2.567 -0.232 2.970
F 3.782 0.327 3.023
F 1.880 0.246 4.021
F 2.721 -1.544 3.177
C 0.991 -0.865 1.128
C 0.289 -0.552 -0.026
H 0.074 1.986 -2.310
H -1.687 1.017 -3.363
H -3.277 -0.465 -2.787
H -2.355 1.128 -1.723
H -1.944 -2.716 -0.523
H -4.222 -2.065 -0.847
H -2.820 -0.860 0.693
H 1.517 2.556 -0.577
H 2.778 1.997 1.461
H 0.861 -1.830 1.595
H -0.341 -1.307 -0.471

25
product, 23 kJ/mol relative to the reactant
C -1.107 1.007 -0.621
C -1.787 0.602 -1.895
C -2.456 0.298 -0.577
Si -3.943 1.261 -0.048
C 0.112 0.313 -0.143
C 1.019 1.001 0.666
C 2.170 0.385 1.134
C 2.431 -0.938 0.794
C 3.681 -1.583 1.307
F 4.780 -0.934 0.895
F 3.724 -1.587 2.647
F 3.800 -2.851 0.905
C 1.539 -1.639 -0.006
C 0.387 -1.016 -0.467
H -1.125 2.066 -0.392
H -1.358 -0.222 -2.444
H -2.387 -0.736 -0.258
H -2.200 1.389 -2.508
H -3.997 1.389 1.422
H -5.193 0.630 -0.515
H -3.827 2.609 -0.644
H 0.818 2.031 0.930
H 2.863 0.929 1.761
H 1.744 -2.666 -0.270
H -0.297 -1.578 -1.089

Bond lengths, start to saddle to product (Å; atoms in order): C3–H18 1.09, 1.64, 2.23; C1–C3 2.54, 2.69, 1.52; C2–H18 2.16, 1.16, 1.08


C=[N+]([O-])[O-].CC(Br)P(C)C → C=[N+]([O-])OC(C)P(C)C.[Br-] (substitution at carbon)

22
reactant, positions in Å
C 0.497 -0.926 -2.294
C -0.458 0.022 -1.609
Br -1.472 1.019 -2.991
P -1.725 -0.822 -0.557
C -2.354 0.644 0.356
C -0.617 -1.483 0.757
H 1.130 -0.382 -2.992
H -0.033 -1.714 -2.831
H 1.149 -1.353 -1.531
H 0.075 0.785 -1.040
H -2.976 1.249 -0.302
H -2.967 0.300 1.190
H -1.515 1.234 0.729
H -0.011 -0.698 1.208
H -1.249 -1.946 1.518
H 0.040 -2.249 0.349
C 2.311 0.896 2.249
N 1.775 0.945 1.040
O 0.774 1.722 0.802
O 2.220 0.204 0.091
H 1.900 1.548 2.998
H 3.144 0.234 2.391

22
transition state, 79 kJ/mol above the reactant
C 0.762 -0.764 -2.284
C -0.093 0.041 -1.350
Br -1.776 0.750 -3.105
P -1.440 -0.836 -0.444
C -2.237 0.586 0.396
C -0.558 -1.561 1.009
H 1.365 -0.114 -2.912
H 0.133 -1.387 -2.914
H 1.424 -1.400 -1.695
H 0.008 1.105 -1.265
H -2.822 1.140 -0.336
H -2.902 0.198 1.169
H -1.490 1.244 0.842
H -0.102 -0.820 1.663
H -1.303 -2.134 1.567
H 0.215 -2.246 0.665
C 2.079 0.807 2.042
N 1.437 1.010 0.911
O 0.763 2.056 0.675
O 1.506 0.070 -0.014
H 2.056 1.602 2.764
H 2.612 -0.118 2.150

22
product, -24 kJ/mol relative to the reactant
C 0.814 -0.811 -2.216
C 0.237 -0.051 -1.043
Br -2.285 0.985 -3.207
P -1.203 -0.983 -0.292
C -2.131 0.391 0.492
C -0.371 -1.686 1.205
H 1.655 -0.263 -2.642
H 0.030 -0.897 -2.966
H 1.150 -1.807 -1.920
H -0.131 0.917 -1.377
H -2.558 0.983 -0.319
H -2.941 -0.031 1.090
H -1.506 1.026 1.121
H 0.055 -0.925 1.859
H -1.113 -2.257 1.765
H 0.420 -2.369 0.898
C 1.918 1.141 1.806
N 1.259 1.278 0.689
O 0.629 2.255 0.285
O 1.369 0.140 -0.139
H 1.959 2.001 2.448
H 2.383 0.193 1.996

Changing bonds at start, saddle and product (Å; atoms numbered as listed): C2–Br3 1.98, 2.53, 3.48; C2–O20 3.18, 2.08, 1.46